Easiest reactions found, calculated (gas phase, electronic energies; reactants and products apart; closed-shell steps only)

reactant: CC1(C)SC/C1=N/F
product: C=C=NF.CC(C)=S
barrier: 66 ± 1 kcal/mol
reaction energy: 42 ± 1 kcal/mol

* * *

reactant: C/C(Br)=C1\C(=O)CC1N=O
product: C=C(Br)C1=C(O)CC1N=O
barrier: 39 ± 1 kcal/mol
reaction energy: 9 ± 1 kcal/mol

reactant: C/C(Br)=C1\C(=O)CC1N=O
product: C/C(Br)=C1/C=[N+]([O-])CC1=O
barrier: 41 ± 1 kcal/mol
reaction energy: -27 ± 1 kcal/mol

reactant: C/C(Br)=C1\C(=O)CC1N=O
product: C/C(Br)=C1\C(=O)ON2CC12
barrier: 60 ± 2 kcal/mol
reaction energy: -21 ± 1 kcal/mol

reactant: C/C(Br)=C1\C(=O)CC1N=O
product: C/C(Br)=C1\C(=O)C\C1=N\O
barrier: 64 ± 1 kcal/mol
reaction energy: -12 ± 1 kcal/mol

reactant: C/C(Br)=C1\C(=O)CC1N=O
product: C/C(Br)=C/C(C=C=O)N=O
barrier: 77 ± 1 kcal/mol
reaction energy: 6 ± 1 kcal/mol

reactant: C/C(Br)=C1\C(=O)CC1N=O
product: C/C(Br)=C1\C(O)=CC1N=O
barrier: 83 ± 1 kcal/mol
reaction energy: 14 ± 1 kcal/mol

* * *

reactant: O=C(F)CC1CC1.c1cc[nH]c1
product: F[C@@]1(CC2CC2)O[C@H]2C=C[C@@H]1N2
barrier: 38 ± 1 kcal/mol
reaction energy: 23 ± 1 kcal/mol

reactant: O=C(F)CC1CC1.c1cc[nH]c1
product: OC(F)(CC1CC1)n1cccc1
barrier: 50 ± 1 kcal/mol
reaction energy: -5 ± 1 kcal/mol

* * *

reactant: CCO.O=C(F)CB(O)O
product: CC(=O)F.CCOB(O)O
barrier: 31 ± 1 kcal/mol
reaction energy: -26 ± 1 kcal/mol

reactant: CCO.O=C(F)CB(O)O
product: CCOC(=O)CB(O)O.F
barrier: 34 ± 1 kcal/mol
reaction energy: -12 ± 1 kcal/mol

reactant: CCO.O=C(F)CB(O)O
product: CCOC(O)(F)CB(O)O
barrier: 39 ± 1 kcal/mol
reaction energy: -9 ± 1 kcal/mol

reactant: CCO.O=C(F)CB(O)O
product: C[C@@H](O)[C@@](O)(F)CB(O)O
barrier: 84 ± 1 kcal/mol
reaction energy: -11 ± 1 kcal/mol

reactant: CCO.O=C(F)CB(O)O
product: CB(O)O.O=C(F)CCO
barrier: 98 ± 1 kcal/mol
reaction energy: 0 ± 1 kcal/mol

* * *

reactant: C/C(=C(\N)S)C(C)CO
product: C/C(=C(\[NH3+])[S-])C(C)CO
barrier: 31 ± 1 kcal/mol
reaction energy: 18 ± 1 kcal/mol

reactant: C/C(=C(\N)S)C(C)CO
product: CC(=C=N)C(C)CO.S
barrier: 69 ± 1 kcal/mol
reaction energy: 26 ± 1 kcal/mol

reactant: C/C(=C(\N)S)C(C)CO
product: C=O.CC/C(C)=C(/N)S
barrier: 92 ± 1 kcal/mol
reaction energy: 19 ± 1 kcal/mol

* * *

reactant: C=COC.CC(=O)CC(=O)F
product: COC(C)O/C(F)=C/C(C)=O
barrier: 30 ± 1 kcal/mol
reaction energy: -1 ± 1 kcal/mol

reactant: C=COC.CC(=O)CC(=O)F
product: COCCO/C(C)=C\C(=O)F
barrier: 45 ± 1 kcal/mol
reaction energy: -3 ± 1 kcal/mol

reactant: C=COC.CC(=O)CC(=O)F
product: C=COCC(C)=O.CC(=O)F
barrier: 89 ± 1 kcal/mol
reaction energy: -4 ± 1 kcal/mol

* * *

reactant: CNC.CSCC(=O)F
product: CSCC(O)(F)N(C)C
barrier: 27 ± 1 kcal/mol
reaction energy: -10 ± 1 kcal/mol

reactant: CNC.CSCC(=O)F
product: CNCC(O)(F)CSC
barrier: 78 ± 1 kcal/mol
reaction energy: -11 ± 1 kcal/mol

* * *

reactant: BO.O=C(F)CC(F)F
product: OBOC(F)CC(F)F
barrier: 19 ± 1 kcal/mol
reaction energy: -44 ± 1 kcal/mol

reactant: BO.O=C(F)CC(F)F
product: FC(F)CC1(F)O[BH2-][OH+]1
barrier: 23 ± 1 kcal/mol
reaction energy: 15 ± 1 kcal/mol

reactant: BO.O=C(F)CC(F)F
product: O=CCC(F)F.OBF
barrier: 25 ± 1 kcal/mol
reaction energy: -36 ± 1 kcal/mol

reactant: BO.O=C(F)CC(F)F
product: BOC(=O)CC(F)F.F
barrier: 44 ± 1 kcal/mol
reaction energy: 1 ± 1 kcal/mol

reactant: BO.O=C(F)CC(F)F
product: BOC(O)(F)CC(F)F
barrier: 45 ± 1 kcal/mol
reaction energy: -4 ± 1 kcal/mol